Calculated barriers (gas phase, electronic energies; machine-learned potential, ±2 kcal/mol)

Start: CC1(N=S)PCS1

| product | barrier (kcal/mol) | kind |
|---|---|---|
| CC(=[N+]=S)PC[S-] | 20.1 | ring opening |
| CC1=NSSCP1 | 21.9 | [1,3] shift of a group |
| C=P.CC1=NSS1 | 55.9 |  |